Calculated reaction energies (gas phase, electronic energies; reactants and products apart; closed-shell steps only; machine-learned potential, ±3 kJ/mol)

reaction, reaction energy (kJ/mol)
C[C@H]1O[C@]12N[C@@H]2N>>C[C@H]1O[C@@H](N)C1=N,-119
C[C@H]1O[C@]12N[C@@H]2N>>C[C@@H](O)C1=N[C@@H]1N,-60
C=C1CC=C2O[C@H](F)[C@@H]12>>C=C(/C=C/F)CC=C=O,-56
C=C1CC=C2O[C@H](F)[C@@H]12>>C=C1CC=C(F)C1C=O,-120
C=C1CC=C2O[C@H](F)[C@@H]12>>C[C@@]12C=C[C@@]13O[C@H](F)[C@@H]23,160
CC(O)/C(Br)=C1\NO1>>C[C@H](O)[C@@]1(Br)NC1=O,-197
CC(O)/C(Br)=C1\NO1>>C[C@H](O)[C@@]1(Br)[C@@H]2ON21,50
CC(C)(C)/N=N/CO>>CC(C)(C)N/N=C/O,-16
CC(C)(C)/N=N/CO>>CC(C)(C)[N-]/[NH+]=C/O,126
CC(C)(C)/N=N/CO>>C=O.CC(C)(C)N=N,100
N=C=CC(=O)Cl.O=c1oocc1Br>>Cl.N#CC=C=O.O=c1oocc1Br,29
N=C=CC(=O)Cl.O=c1oocc1Br>>N#C[C@H](C(=O)Cl)[C@H]1OOC(=O)[C@@H]1Br,-125
N=C=CC(=O)Cl.O=c1oocc1Br>>N#C[C@H](C(=O)Cl)[C@@]1(Br)COOC1=O,-122
N=C=CC(=O)Cl.O=c1oocc1Br>>O=C(Cl)C#CN[C@H]1OOC(=O)[C@@H]1Br,18
C=C/N=C(\O)N(C)CBr>>C/C=N\C(=O)N(C)CBr,-61